Calculated reactions, lowest barriers found (gas phase, no zero-point energy; products apart)

Reactions of C=C(N)/C(C)=C(/C)CO
→ CC(=C/O)/C(C)=C(\C)N: activation energy 162 ± 3 kJ/mol, ΔE = -15 ± 3 kJ/mol  ([1,5] hydrogen shift)
→ CC1=C(N)CC1(C)CO: activation energy 173 ± 3 kJ/mol, ΔE = 8 ± 3 kJ/mol  (ring closure (ring of 4))
→ CC(=N)/C(C)=C(/C)CO: activation energy 276 ± 3 kJ/mol, ΔE = -24 ± 3 kJ/mol  ([1,3] hydrogen shift)
→ C[C@@H](CO)[C@]1(C)CC1=N: activation energy 310 ± 3 kJ/mol, ΔE = 71 ± 3 kJ/mol

Reactions of O=C=NO[C@H]1[C@H]2S[C@@H]12
→ [O-]C1=NO[C@@H]2C=[S+][C@H]12: activation energy 102 ± 9 kJ/mol, ΔE = -12 ± 9 kJ/mol  ([1,5] shift of a group)
→ O=C=NO/C=C/C=S: activation energy 127 ± 2 kJ/mol, ΔE = -128 ± 2 kJ/mol
→ N#CO.O=C1[C@H]2S[C@@H]12: activation energy 213 ± 9 kJ/mol, ΔE = -67 ± 2 kJ/mol

Reactions of C=C1CC(=N)OC1(C)SC
→ C=S.CC1=C(C)OC(=N)C1: activation energy 176 ± 3 kJ/mol, ΔE = 102 ± 3 kJ/mol
→ C=C(CC(N)=O)C(=C)SC: activation energy 229 ± 3 kJ/mol, ΔE = -10 ± 3 kJ/mol
→ C=C(CC#N)C(C)(O)SC: activation energy 280 ± 3 kJ/mol, ΔE = 17 ± 3 kJ/mol
→ C=C(C=C=N)C(C)(O)SC: activation energy 363 ± 3 kJ/mol, ΔE = 108 ± 3 kJ/mol
→ C=C(C)C(C)(OC#N)SC: activation energy 408 ± 3 kJ/mol, ΔE = 82 ± 3 kJ/mol